Partners for C#CC(F)(F)F: lowest calculated barriers found (gas phase, no zero-point energy; relative to separate molecules; closed-shell steps only; ±3 kJ/mol)

| partner | products | barrier (kJ/mol) | reaction energy (kJ/mol) |
|---|---|---|---|
| diazomethane | FC(F)(F)C1=CN=NC1 | 40 | -247 |
| formonitrile oxide | FC(F)(F)c1cnoc1 | 46 | -352 |
| furan | FC(F)(F)C1=C[C@H]2C=C[C@@H]1O2 | 86 | -84 |
| hydroxylamine | NO/C=C/C(F)(F)F | 167 | -167 |
| silane | C=C([SiH3])C(F)(F)F | 171 | -214 |
| trimethylamine | C=C(CN(C)C)C(F)(F)F | 190 | -192 |
| N,N-dimethylvinylamine | C=CN(C)CC(=C)C(F)(F)F | 208 | -193 |
| hydrogen cyanide | F/C=N\C=C=C(F)F | 238 | 16 |